Computed reactions, easiest found (gas phase, no zero-point energy; products apart; closed-shell steps only; from a machine-learned potential)

Start: C/C=C1/C=NCCC1

| product | reaction energy (kcal/mol) | barrier (kcal/mol) |
|---|---|---|
| CCC1=CN=CCC1 | +1.2 ± 0.6 | 66.5 ± 0.6 |
| C=CC1=CNCCC1 | +1.9 ± 0.6 | 96.2 ± 0.6 |
| C=CC(=C)/C=N\CC | +24.7 ± 0.6 | 103.6 ± 0.6 |

* * *

Start: CC1(C)N=C(C=N)N1

| product | reaction energy (kcal/mol) | barrier (kcal/mol) |
|---|---|---|
| CC(C)=NC(=N)C=N | -9.9 ± 0.6 | 25.6 ± 0.6 |
| CC(C)=N.N#CC=N | +3.6 ± 0.6 | 55.5 ± 2.1 |
| CC1(C)NC(=C=N)N1 | +27.6 ± 0.6 | 81.9 ± 0.6 |

* * *

Start: C[C@@]12N[C@@H]1C/C(=C/N)C2=O

| product | reaction energy (kcal/mol) | barrier (kcal/mol) |
|---|---|---|
| C[C@@]12N[C@@H]1CC(C=N)=C2O | +9.0 ± 0.7 | 12.0 ± 0.7 |
| CC1=NC1CC(=C=O)CN | +43.3 ± 0.7 | 76.5 ± 0.7 |